Lowest calculated barriers found (electronic energies, gas phase; reactants and products apart; closed-shell steps only; machine-learned potential)

Start: C=C(C=C=O)C(C)S
  CC(S)C1=CC(=O)C1   activation energy 127 ± 2 kJ/mol   energy change +3 ± 2 kJ/mol
  C=C1CC(=O)SC1C   activation energy 158 ± 2 kJ/mol   energy change -113 ± 2 kJ/mol
  C=C1C=C(O)SC1C   activation energy 192 ± 2 kJ/mol   energy change -54 ± 2 kJ/mol
  C[C@@H]1S[C@]1(C)C=C=O   activation energy 192 ± 2 kJ/mol   energy change -10 ± 2 kJ/mol
  C[C@@H]1S[C@@]1(C)C=C=O   activation energy 193 ± 2 kJ/mol   energy change -9 ± 2 kJ/mol
  CC1=CC(=O)SC1C   activation energy 208 ± 2 kJ/mol   energy change -148 ± 2 kJ/mol
  C=C1CSC1C.[C-]#[O+]   activation energy 213 ± 2 kJ/mol   energy change +11 ± 2 kJ/mol


Start: CC1=C[C@@H](C)[C@]1(S)SS
  C/C=C/C(C)=C(\S)SS   activation energy 153 ± 3 kJ/mol   energy change -27 ± 3 kJ/mol
  CC1=CC(C)C1=S.SS   activation energy 177 ± 3 kJ/mol   energy change +78 ± 3 kJ/mol
  CC/C=C(/C)C(=S)SS   activation energy 268 ± 3 kJ/mol   energy change -46 ± 3 kJ/mol


Start: CC1(N)NBS1.CCCN1CC1
  CCCNCCCC1(N)NBS1   activation energy 365 ± 9 kJ/mol   energy change -138 ± 4 kJ/mol